Substitution at silicon, calculated (gas phase, no zero-point energy; relative to separate molecules; products in contact; from a machine-learned potential)

reaction energy in kcal/mol
C[Si](C)(Cl)CCN.O=P(O)(O)O | C[Si](C)(CCN)O[P+](O)(O)O.[Cl-] | -12.1 ± 0.8
CSC[Si](C)(C)Cl.NN | CSC[Si](C)(C)[NH2+]N.[Cl-] | +6.1 ± 0.6
CN=[N+]=[N-].C[Si](C)(C)Cl | CN=[N+]=N[Si](C)(C)C.[Cl-] | +37.6 ± 0.7
C[Si](C)(Cl)CN.O=[O+][O-] | C[Si](C)(CN)O[O+]=O.[Cl-] | +22.0 ± 2.1
C[Si](C)(Cl)CBr.O=P(O)(O)O | C[Si](C)(CBr)O[P+](O)(O)O.[Cl-] | -11.6 ± 0.8
CNC.C[Si](C)(C)Cl | C[NH+](C)[Si](C)(C)C.[Cl-] | +0.7 ± 0.6